Computed reactant, transition state and product (electronic energies, gas phase; ±0.5 kcal/mol)

C=CC[C@@H]1[C@H]2[C@H](C(C)=O)[C@@H]12 → C=CCC1C=C1/C=C(/C)O

Reactant (Å):
C -0.39 0.51 -0.26
C -1.38 -0.34 0.47
C 0.09 -0.52 0.70
C 0.46 0.92 0.90
C -2.06 -1.41 -0.33
C -3.49 -1.70 0.04
O -1.48 -1.99 -1.22
C 1.88 1.39 0.66
C 2.60 0.65 -0.42
C 3.01 1.20 -1.56
H -0.21 0.55 -1.32
H -1.98 0.12 1.26
H 0.68 -1.39 0.49
H -0.05 1.44 1.71
H -3.55 -2.00 1.08
H -3.89 -2.48 -0.60
H -4.08 -0.79 -0.07
H 1.85 2.46 0.41
H 2.43 1.30 1.60
H 2.81 -0.40 -0.24
H 2.82 2.24 -1.77
H 3.54 0.63 -2.31

Transition state (Å), 67 kcal/mol above it:
C -0.20 0.56 -0.43
C -1.44 -0.41 0.59
C 0.10 -0.39 0.54
C 0.47 1.11 0.74
C -2.07 -1.45 -0.02
C -3.52 -1.76 0.06
O -1.34 -2.32 -0.72
C 1.94 1.48 0.71
C 2.73 0.71 -0.31
C 3.35 1.28 -1.34
H -0.61 0.70 -1.42
H -1.98 0.29 1.21
H -0.41 -2.09 -0.52
H -0.13 1.71 1.42
H -3.67 -2.71 0.57
H -3.94 -1.86 -0.94
H -4.05 -0.98 0.60
H 2.03 2.55 0.51
H 2.35 1.29 1.71
H 2.77 -0.36 -0.18
H 3.32 2.35 -1.49
H 3.91 0.69 -2.05

Product (Å), at 10 kcal/mol:
C -0.18 1.37 -1.17
C -1.50 -0.32 0.40
C -0.72 0.75 -0.15
C 0.14 1.93 0.19
C -1.90 -1.36 -0.37
C -2.70 -2.52 0.10
O -1.58 -1.45 -1.68
C 1.52 1.77 0.82
C 2.17 0.46 0.49
C 3.33 0.34 -0.16
H -0.01 1.46 -2.23
H -1.75 -0.31 1.45
H -1.01 -0.70 -1.90
H -0.36 2.85 0.49
H -2.15 -3.44 -0.07
H -3.63 -2.58 -0.46
H -2.92 -2.42 1.16
H 2.16 2.59 0.50
H 1.41 1.85 1.91
H 1.65 -0.44 0.80
H 3.88 1.21 -0.50
H 3.76 -0.63 -0.38

Bond lengths, start to saddle to product (Å; atoms in order): C1–C2 1.50, 1.87, 2.65; C3–H13 1.07, 2.07, 2.30; O7–H13 2.82, 0.98, 0.96